Isomers by computed energy, kJ/mol (gas phase, no zero-point energy; best shapes found; ±2 kJ/mol)

C=CC(=O)CC(=N)N < C=C=C(O)CC(=N)N < C=C=C1CC(N)(N)O1
0, 100, 163

O=CCCS(=O)(=O)O < CC1COS(=O)(=O)O1 < O=S1(=O)OCCCO1 < C=CCOS(=O)(=O)O < C=CC[OH+]S(=O)(=O)[O-] < C=C1COS1(=O)(O)O
0, 24, 29, 62, 121, 278

CN[Si@@](O)(F)[C@H](Cl)SC < CS[C@@H](Cl)[Si@](C)(O)NF < C[S+](CCl)[Si](C)([O-])NF
0, 381, 477

CC1(C)CCSN1 < CC(C)(N)CC=S < C=C(C)CCSN
0, 31, 61

O=C1C=CC(O)S1 < O=C/C=C\C(O)=S < O=C=CC(S)C=O < O=C=C[C@@H]1S[C@H]1O < O=C=CC(O)C=S
0, 59, 91, 122, 126

CC(=O)C(C)C1=CCS1 < CC(=O)C(C)=C=CCS < C/C(O)=C(\C)C1=CC1S
0, 37, 139

C/C(S)=C(\Cl)C=O < C/C=C(\Cl)SC=O < C[C@@H]1S[C@@]1(Cl)C=O < CC(=S)C(Cl)C=O < CC1=C(Cl)C(O)S1 < C=CC(S)(Cl)C=O < CC(S)C(Cl)=C=O < C/C=[S+]\C(Cl)=C/[O-] < CC1/C(=C\[O-])[S+]1Cl
0, 8, 16, 21, 37, 47, 50, 142, 162

NOC(O)(C=O)CS < O[C@@H]1NO[C@]1(O)CS < NO[C@@]1(CS)O[C@H]1O
0, 39, 74

C=C(C)C(N)(CC)SC < CCC1(SC)NC1(C)C < C=C(C)C([NH3+])([CH-]C)SC
0, 37, 323

CCC1CN=C(C)O1 < C/C=C/CNC(C)=O < C/C=C\CNC(C)=O < CC1=NCC(O)CC1 < CCC/C=N\C(C)=O < C/C=C/C/N=C(/C)O ≈ C=C1NCC(CC)O1 < C=C=NCC(O)CC
0, 3, 9, 22, 26, 63, 63, 137